Computed reactions and their energies (gas phase, no zero-point energy; reactants and products apart; from a machine-learned potential, ±0.02 eV)

# CC(C)[C@@H]1O[C@@H]1S
→ CC(C)C(O)C=S: ΔE -0.62 eV
→ CC(C)C(S)C=O: ΔE -0.92 eV
→ CC(C)C(=O)CS: ΔE -1.13 eV
→ CC(C)CC(=O)S: ΔE -1.42 eV
→ CC(C)=CC(O)S: ΔE -0.56 eV
→ C[C@@H]1[C@@H](C)O[C@@H]1S: ΔE -0.26 eV

# CC(=S)P(F)F.CC[Si](C)(N)S
→ CC(=S)P(N)F.CC[Si](C)(F)S: ΔE -0.66 eV
→ CC[Si@@](C)(N)SS[C@H](C)P(F)F: ΔE -1.15 eV
→ CC[Si@@](C)(S)NS[C@H](C)P(F)F: ΔE -0.57 eV
→ C/C(=[S+]\[Si](C)(N)[S-])P(F)F.CC: ΔE 0.22 eV

# CCC1(C)SC1(O)O
→ CCC(C)(S)C(=O)O: ΔE -0.98 eV
→ CCC1(C)SC1=O.O: ΔE 0.34 eV
→ C=C(CC)C(O)(O)S: ΔE 0.25 eV
→ C/C=C(/C)C(O)(O)S: ΔE 0.27 eV

# N[C@@H](O)N[C@](N)(F)C=S
→ N/C=N/C(N)(F)C=S.O: ΔE 0.30 eV
→ N=CNC(N)(F)C=S.O: ΔE 0.33 eV
→ N.NC(O)/N=C(\F)C=S: ΔE 0.80 eV